Calculated reaction path (gas phase, no zero-point energy; ±3 kJ/mol)

NC1=[N+](Br)[C-](F)C1Cl → N[C]C(Cl)/C(F)=N/Br (ring opening)

Start (Å)
N 0.8 0.2 1.2
C 0.7 0.0 -0.1
C -0.2 0.9 -1.0
Cl -0.9 2.3 -0.2
C -0.9 -0.5 -1.0
F -1.7 -0.6 0.1
N 0.5 -1.2 -0.8
Br 0.5 -2.7 0.4
H 0.8 -0.6 1.8
H 0.5 1.1 1.6
H 0.3 1.1 -1.9

Saddle point (Å), 24 kJ/mol above the start
N 0.6 0.3 1.3
C 0.9 0.1 -0.0
C 0.1 0.8 -1.0
Cl -0.7 2.3 -0.6
C -0.7 -0.4 -0.9
F -1.8 -0.4 -0.1
N 0.3 -1.3 -0.8
Br -0.2 -2.7 0.5
H 1.0 -0.3 1.9
H -0.2 0.9 1.6
H 0.6 1.0 -2.0

Product (Å), -135 kJ/mol from the start
N 1.0 1.5 1.1
C 1.2 0.4 0.5
C 0.1 0.3 -0.6
Cl -1.2 1.5 -0.7
C -0.6 -1.1 -0.4
F -1.1 -1.2 0.8
N -0.6 -1.9 -1.3
Br -1.4 -3.5 -0.9
H 1.7 1.8 1.9
H 0.3 2.2 1.0
H 0.6 0.3 -1.6

Bond lengths, start to saddle to product (Å; atoms in order): C2–N7 1.39, 1.77, 3.42


C/N=C1\N[C@H](C)[Si@@H](C)C=C1N → C.C/N=C1\N=C[SiH](C)C=C1N (loss of methane)

Start (Å)
C -0.2 1.1 3.2
N -0.5 -0.2 2.4
C -0.2 -0.2 1.2
N 0.4 0.8 0.5
C 0.1 1.1 -0.9
C -1.2 1.8 -1.1
Si 0.4 -0.5 -1.9
C 2.2 -0.7 -2.3
C -0.3 -1.7 -0.8
C -0.6 -1.5 0.5
N -1.1 -2.4 1.3
H -0.6 1.0 4.2
H -0.7 1.9 2.7
H 0.9 1.2 3.2
H 0.5 1.6 1.1
H 0.9 1.8 -1.2
H -2.0 1.1 -0.9
H -1.4 2.1 -2.2
H -1.3 2.7 -0.5
H -0.4 -0.3 -3.2
H 2.3 -1.7 -2.8
H 2.8 -0.7 -1.4
H 2.6 0.1 -3.0
H -0.6 -2.7 -1.2
H -1.6 -3.2 0.9
H -1.3 -2.1 2.2

Saddle point (Å), 339 kJ/mol above the start
C -0.9 1.2 2.8
N -0.9 -0.1 2.1
C -0.4 -0.3 1.0
N 0.2 0.8 0.3
C 0.8 0.8 -0.9
C -1.6 2.7 -0.1
Si 0.8 -0.7 -1.9
C 2.6 -1.2 -2.5
C 0.1 -2.0 -0.8
C -0.4 -1.6 0.4
N -0.9 -2.6 1.3
H -1.3 1.1 3.8
H -1.5 1.9 2.2
H 0.1 1.6 2.8
H -0.3 1.7 0.6
H 1.3 1.7 -1.2
H -2.1 1.9 -0.6
H -2.2 3.4 0.5
H -0.8 3.1 -0.7
H 0.1 -0.5 -3.2
H 2.6 -2.1 -3.1
H 3.2 -1.4 -1.6
H 3.0 -0.4 -3.1
H -0.0 -3.0 -1.1
H -1.2 -3.4 0.9
H -1.4 -2.2 2.0

Product (Å), +83 kJ/mol from the start
C -1.1 1.0 2.7
N -1.0 -0.3 2.1
C -0.3 -0.5 1.1
N 0.5 0.6 0.6
C 1.1 0.5 -0.6
C -1.6 3.4 -0.5
Si 0.9 -0.9 -1.8
C 2.6 -1.3 -2.5
C 0.2 -2.2 -0.7
C -0.3 -1.9 0.5
N -0.8 -2.8 1.4
H -1.3 0.8 3.8
H -2.0 1.5 2.3
H -0.2 1.6 2.6
H -0.8 2.9 0.2
H 1.6 1.4 -0.8
H -2.2 2.6 -0.9
H -2.2 4.0 0.1
H -1.1 4.0 -1.2
H 0.1 -0.5 -2.9
H 2.6 -2.2 -3.1
H 3.3 -1.5 -1.6
H 3.0 -0.5 -3.0
H 0.1 -3.2 -1.0
H -1.1 -3.7 1.0
H -1.3 -2.4 2.1

Bond lengths, start to saddle to product (Å; atoms in order): N4–H15 1.01, 1.07, 2.73; C5–C6 1.53, 3.19, 3.86; C6–H15 2.79, 1.77, 1.09


CC(CC(C)(C)C)PO → C/C=C/C(C)(C)C.OP

Start (Å)
C -0.5 2.3 0.8
C 0.3 1.2 0.1
C 0.1 -0.1 0.7
C -0.4 -1.2 -0.2
C -1.8 -0.8 -0.8
C -0.6 -2.5 0.6
C 0.6 -1.5 -1.3
P 2.2 1.5 0.2
O 2.3 3.1 -0.2
H -0.2 3.3 0.4
H -1.5 2.1 0.7
H -0.2 2.4 1.9
H 0.1 1.2 -0.9
H 1.0 -0.5 1.2
H -0.6 -0.0 1.6
H -2.5 -0.7 0.0
H -1.7 0.1 -1.4
H -2.1 -1.6 -1.5
H 0.4 -2.9 1.0
H -1.3 -2.4 1.4
H -1.0 -3.3 -0.1
H 0.7 -0.6 -2.0
H 0.2 -2.3 -2.0
H 1.6 -1.8 -1.0
H 2.2 1.7 1.6
H 2.9 3.3 -0.9

Saddle point (Å), 226 kJ/mol above the start
C -0.8 2.6 0.6
C -0.2 1.4 -0.1
C -0.2 0.1 0.5
C -0.5 -1.1 -0.3
C -1.9 -1.2 -0.7
C -0.1 -2.3 0.6
C 0.4 -1.2 -1.5
P 1.9 1.3 0.3
O 3.4 2.1 0.6
H -0.3 3.5 0.3
H -1.8 2.7 0.4
H -0.7 2.5 1.7
H -0.2 1.4 -1.2
H 1.4 -0.1 0.7
H -0.5 0.1 1.6
H -2.6 -1.1 0.2
H -2.2 -0.3 -1.3
H -2.2 -2.1 -1.2
H 0.9 -2.4 0.9
H -0.8 -2.3 1.5
H -0.4 -3.3 0.1
H 0.2 -0.4 -2.2
H 0.2 -2.2 -2.1
H 1.5 -1.3 -1.3
H 1.5 1.7 1.6
H 4.0 2.1 -0.1

Product (Å), +98 kJ/mol from the start
C -0.6 2.7 0.5
C -0.5 1.4 -0.2
C -0.8 0.3 0.4
C -0.8 -1.1 -0.3
C -2.3 -1.6 -0.4
C -0.0 -2.1 0.5
C -0.2 -1.0 -1.7
P 2.7 1.3 0.5
O 4.2 1.3 1.0
H 0.3 3.3 0.5
H -1.4 3.4 0.0
H -0.9 2.6 1.6
H -0.2 1.5 -1.2
H 2.5 -0.1 0.5
H -1.1 0.2 1.4
H -2.7 -1.6 0.5
H -2.8 -0.9 -1.1
H -2.3 -2.6 -0.9
H 1.0 -1.8 0.6
H -0.5 -2.1 1.6
H -0.1 -3.1 0.1
H -0.7 -0.4 -2.4
H -0.2 -2.0 -2.2
H 0.9 -0.7 -1.7
H 2.0 1.5 1.7
H 4.8 1.8 0.5

Changing bonds at start, saddle and product (Å; atoms numbered as listed): C2–P8 1.84, 2.16, 3.26; C3–H14 1.10, 1.60, 3.30; P8–H14 2.56, 1.55, 1.41